Easiest reactions found, calculated (gas phase, electronic energies; reactants and products apart; closed-shell steps only; machine-learned potential)

O=C1OCC(=S)O1
1. O=C1CS1.O=C=O; reaction energy +2 ± 1 kcal/mol, barrier 38 ± 1 kcal/mol
2. O=C=O.S=C1CO1; reaction energy +21 ± 1 kcal/mol, barrier 62 ± 1 kcal/mol
3. O=c1occ(S)o1; reaction energy +9 ± 1 kcal/mol, barrier 67 ± 1 kcal/mol
CC1C2=C1N2.N#C/N=C/C=S
1. C[C@@H]1C2=N[C@@]21[C@H](C=S)NC#N; reaction energy -70 ± 1 kcal/mol, barrier 3 ± 1 kcal/mol
CON1[C@H](F)O[C@@H](SC)[C@@H]1S
1. CON1C=C(SC)OC1F.S; reaction energy +18 ± 1 kcal/mol, barrier 63 ± 1 kcal/mol
2. CO.CS[C@@H]1O[C@@H](F)NC1=S; reaction energy -34 ± 1 kcal/mol, barrier 77 ± 1 kcal/mol
3. CO.CS[C@@H]1O[C@@H](F)N=C1S; reaction energy -27 ± 1 kcal/mol, barrier 78 ± 1 kcal/mol
CC(C)CSN(C)O
1. C=NSCC(C)C.O; reaction energy -26 ± 1 kcal/mol, barrier 47 ± 1 kcal/mol
2. CC(C)CS.CN=O; reaction energy +15 ± 1 kcal/mol, barrier 55 ± 1 kcal/mol
3. CC(C)CO.CN=S; reaction energy +3 ± 2 kcal/mol, barrier 67 ± 1 kcal/mol
Cl/C=C/C1=NOCN1
1. C=[NH+]C(/C=C/Cl)=N\[O-]; reaction energy +34 ± 1 kcal/mol, barrier 52 ± 1 kcal/mol
2. Cl/C=C/C1=N[OH+]C[N-]1; reaction energy +41 ± 1 kcal/mol, barrier 64 ± 1 kcal/mol
C=C(C)/C=C/CON
1. CC1=CC(CON)C1; reaction energy +9 ± 1 kcal/mol, barrier 45 ± 1 kcal/mol
2. C=CCC(=C)C.N=O; reaction energy +28 ± 2 kcal/mol, barrier 49 ± 1 kcal/mol
3. C=C(C)/C=C/C=O.N; reaction energy -38 ± 1 kcal/mol, barrier 65 ± 1 kcal/mol